Lowest calculated barriers found (electronic energies, gas phase; products apart; ±0.6 kcal/mol)

{"reactant": "CO[C@](C)(N)N[C@@H](C)O", "reactions_kcal_mol": [{"product": "CC=O.COC(C)(N)N", "reaction_energy": 14, "barrier": 45, "type": "loss of acetaldehyde"}, {"product": "C/C=N/C(C)(N)OC.O", "reaction_energy": 13, "barrier": 58, "type": "loss of water"}, {"product": "CC(N)=O.CNC(C)O", "reaction_energy": -6, "barrier": 74}]}